Computed reactions and their energies (gas phase, electronic energies; reactants and products apart; closed-shell steps only; machine-learned potential, ±3 kJ/mol)

C/C(C#CN)=C\N

| product | reaction energy (kJ/mol) | kind |
|---|---|---|
| CC(=C=C[NH-])C=[NH2+] | +122 | [1,2] hydrogen shift |
| CC(=C=CN)C=N | -19 | [1,5] hydrogen shift |
| CC(=C=C=N)CN | +29 | [1,5] hydrogen shift |
| C.N=CC#C[C]N | +195 | loss of methane |

CC(=O)SO.N#C/C=C\ON

| product | reaction energy (kJ/mol) | kind |
|---|---|---|
| CC(=O)SOC(CC#N)ON | -73 | addition |
| C=C(OC(CC#N)ON)SO | +9 | addition |
| C[C@@]1(SO)N=C=C[C@H](ON)O1 | +177 | [4+2] cycloaddition |
| CC(O)(N=C=C=CON)SO | +142 | addition |